Easiest reactions found, calculated (electronic energies, gas phase; reactants and products apart; closed-shell steps only)

C[C@@H]1C[C@]1(C)C#CC=N

| product | barrier (kcal/mol) | reaction energy (kcal/mol) |
|---|---|---|
| C=CCC(C)=C=CC=N | 39.5 ± 0.6 | -4.7 ± 0.6 |
| CC1=C=C(C=N)CC1C | 65.0 ± 2.1 | 18.4 ± 2.1 |
| CC1=C=C=CNC(C)C1 | 65.9 ± 2.1 | 15.0 ± 0.6 |
| C[C@@H]1C[C@@]12CC2=C=CN | 85.8 ± 0.6 | 29.0 ± 0.6 |

* * *

CN[C@@H]1SC[C@@H](C)C1=O

| product | barrier (kcal/mol) | reaction energy (kcal/mol) |
|---|---|---|
| C/N=C/C(=O)C(C)CS | 43.0 ± 0.6 | 11.1 ± 0.7 |
| CNCC(=O)C(C)C=S | 55.2 ± 0.6 | 18.4 ± 0.6 |
| C=N.CC1CSC=C1O | 62.4 ± 0.7 | 28.1 ± 0.6 |
| CN/C=C(\O)C(C)C=S | 72.3 ± 2.1 | 24.0 ± 0.7 |
| CN/C=C(/O)C(C)C=S | 76.5 ± 2.1 | 28.3 ± 0.7 |
| CN[C-]1[S+]2CC(C)C12O | 78.0 ± 0.6 | 66.7 ± 0.6 |

* * *

C/C([O-])=C1\CC1CC#N

| product | barrier (kcal/mol) | reaction energy (kcal/mol) |
|---|---|---|
| [CH2-]/C(=C\CC#N)C(C)=O | 30.4 ± 0.7 | -4.4 ± 0.6 |
| C=C/C(CC#N)=C(\C)[O-] | 76.9 ± 2.1 | -29.9 ± 0.6 |

* * *

CCP(OCO)C(N)NN

| product | barrier (kcal/mol) | reaction energy (kcal/mol) |
|---|---|---|
| C=O.CCP(O)C(N)NN | 55.7 ± 0.7 | 20.6 ± 0.7 |
| CCP(/C=N/N)OCO.N | 57.7 ± 0.7 | 11.2 ± 0.7 |
| CCP(C=N)OCO.NN | 61.8 ± 0.7 | 23.6 ± 0.7 |

* * *

ClC1CO1.NC(F)=C=C=O

| product | barrier (kcal/mol) | reaction energy (kcal/mol) |
|---|---|---|
| N/C(F)=C1/CC(Cl)OC1=O | 42.6 ± 0.8 | -79.3 ± 0.7 |
| N=C(F)C(=C=O)C(Cl)CO | 45.3 ± 0.7 | -48.3 ± 0.7 |
| N/C(F)=C1/C(=O)COC1Cl | 68.2 ± 0.7 | -58.1 ± 0.7 |
| N/C(F)=C1/COC(Cl)C1=O | 69.1 ± 0.7 | -61.8 ± 0.7 |
| N[C@@](F)(C#CO)[C@@]1(Cl)CO1 | 86.0 ± 0.7 | 5.9 ± 0.7 |
| N[C@@](F)(C#CO)[C@@H]1O[C@@H]1Cl | 87.6 ± 0.7 | 8.2 ± 0.7 |

* * *

CC(S)(N=N)SCC[SiH3]

| product | barrier (kcal/mol) | reaction energy (kcal/mol) |
|---|---|---|
| C/C(S)=N/N.[SiH3]CC=S | 32.9 ± 0.6 | 7.5 ± 0.6 |
| CC1(SCC[SiH3])SN1N | 34.5 ± 2.1 | 11.1 ± 0.6 |
| CC(=S)N=N.[SiH3]CCS | 37.0 ± 0.6 | 19.1 ± 0.6 |
| C/C(=N\NS)SCC[SiH3] | 51.8 ± 0.7 | 2.3 ± 0.6 |

* * *

N=C1N(S)C=CC1(Cl)CO

| product | barrier (kcal/mol) | reaction energy (kcal/mol) |
|---|---|---|
| C=O.Nc1c(Cl)ccn1S | 39.1 ± 0.7 | 15.5 ± 0.7 |
| C=O.N=C1C(Cl)=CCN1S | 53.9 ± 0.8 | 21.3 ± 0.7 |
| N[C@@]12OC[C@]1(Cl)CC=[N+]2[S-] | 55.9 ± 0.7 | 11.3 ± 0.7 |
| N=C1N2S[C@@H]2C[C@@]1(Cl)CO | 65.7 ± 0.7 | 8.2 ± 0.7 |
| N=C1N(S)C[C@@H]2OC[C@]12Cl | 82.8 ± 0.7 | 11.9 ± 0.7 |
| C=O.N=C1C(Cl)C=CN1S | 94.3 ± 0.7 | 23.8 ± 0.7 |
| N#CC(Cl)(CO)C/C=N/S | 110.1 ± 0.7 | 6.7 ± 0.7 |

* * *

CCN(/C=N/N)CN

| product | barrier (kcal/mol) | reaction energy (kcal/mol) |
|---|---|---|
| C=N.CC/N=C/NN | 35.8 ± 0.6 | 20.6 ± 0.6 |
| C=C.NC/N=C/NN | 58.0 ± 0.6 | 22.4 ± 0.6 |
| C=C.NC/N=C\NN | 62.8 ± 0.6 | 28.9 ± 0.6 |
| C=N.CCN/C=N/N | 63.2 ± 0.6 | 20.6 ± 0.6 |
| CCN(CN)CN=N | 76.0 ± 0.6 | 12.5 ± 0.6 |
| C=C.NCN/C=N/N | 78.4 ± 0.6 | 21.1 ± 0.6 |